Easiest reactions found, calculated (gas phase, electronic energies; relative to separate molecules; products apart, ions in contact; ±3 kJ/mol)

Reactant: CC(=O)c1cccs1.[CH2-][S+](C)C
Product: C=C([O-])c1cccs1.C[S+](C)C
Barrier: 62 kJ/mol
Reaction energy: -20 kJ/mol

---

Reactant: CC[C@@](N)(S)[C@](C)(N)Cl
Product: C=C(N)C(N)(S)CC.Cl
Barrier: 108 kJ/mol
Reaction energy: 81 kJ/mol

Reactant: CC[C@@](N)(S)[C@](C)(N)Cl
Product: CC[C@@]([NH3+])([S-])[C@](C)(N)Cl
Barrier: 132 kJ/mol
Reaction energy: 48 kJ/mol

Reactant: CC[C@@](N)(S)[C@](C)(N)Cl
Product: C/C=C(\N)C(C)(N)Cl.S
Barrier: 159 kJ/mol
Reaction energy: 62 kJ/mol

Reactant: CC[C@@](N)(S)[C@](C)(N)Cl
Product: CC[C@@](N)(S)[C@H](N)CCl
Barrier: 257 kJ/mol
Reaction energy: 33 kJ/mol

---

Reactant: C/C(=N/C(N)(O)NCS)NO
Product: CC(/N=C(\N)NCS)=[NH+]/[O-].O
Barrier: 69 kJ/mol
Reaction energy: -2 kJ/mol

Reactant: C/C(=N/C(N)(O)NCS)NO
Product: C/C(=N/C(N)(O)[NH2+]C[S-])NO
Barrier: 134 kJ/mol
Reaction energy: 63 kJ/mol